Computed activation energies (gas phase, electronic energies; closed-shell steps only)

Reactions of CC1=CO[C@H]2CN[C@@H]1O2
* C/C(C=O)=C/NCC=O, Ea = 116 ± 3 kJ/mol
* CC1=COC(C=N)OC1, Ea = 288 ± 3 kJ/mol

Reactions of C[C@H]1N[C@]1(Cl)NCCCl
* CC1N/C1=[NH+]/CCCl.[Cl-], Ea = 94 ± 3 kJ/mol  (dissociation)
* CC1N/C1=N\CCCl.Cl, Ea = 115 ± 3 kJ/mol  (loss of hydrogen chloride)
* CC(N)/C(Cl)=N/CCCl, Ea = 201 ± 3 kJ/mol
* CC(N)/C(Cl)=N\CCCl, Ea = 233 ± 3 kJ/mol
* C=CC(N)(Cl)NCCCl, Ea = 345 ± 3 kJ/mol
* CC(NCCCl)C(=N)Cl, Ea = 368 ± 3 kJ/mol

Reactions of C/C=C(\C)[C@](C)(F)[C@@H](C)O
* C=CO.CC/C(C)=C(/C)F, Ea = 266 ± 3 kJ/mol
* CC[C@@]1(C)O[C@H](C)[C@@]1(C)F, Ea = 286 ± 3 kJ/mol
* C[C@H]1O[C@@H](C)[C@H](C)[C@]1(C)F, Ea = 290 ± 3 kJ/mol
* C=CC(C)(F)/C(C)=C/C.O, Ea = 315 ± 3 kJ/mol  (loss of water)
* C/C=C(\C)C(C)F.CC=O, Ea = 391 ± 3 kJ/mol  (loss of acetaldehyde)

Reactions of SC1=C(Cl)SC1
* C=C(S)C(=S)Cl, Ea = 110 ± 2 kJ/mol  (ring opening)
* [S-]C1C[S+]=C1Cl, Ea = 178 ± 2 kJ/mol  ([1,2] hydrogen shift)
* Cl.S=C=C1CS1, Ea = 293 ± 2 kJ/mol  (loss of hydrogen chloride)
* CC(=S)C(=S)Cl, Ea = 301 ± 9 kJ/mol
* SC1=C(SCl)C1, Ea = 343 ± 2 kJ/mol

Reactions of CC[C@](C)(O)[C@@](C)(F)PO
* CCC(C)(O)/C(C)=[PH+]\[O-].F, Ea = 170 ± 3 kJ/mol  (loss of hydrogen fluoride)
* CCC(C)(O)/C(C)=P\O.F, Ea = 186 ± 3 kJ/mol  (loss of hydrogen fluoride)
* C=C(PO)C(C)(O)CC.F, Ea = 220 ± 3 kJ/mol  (loss of hydrogen fluoride)
* C/C=C(\C)C(C)(F)PO.O, Ea = 297 ± 3 kJ/mol  (loss of water)
* CC.CC(=O)C(C)(F)PO, Ea = 363 ± 3 kJ/mol  (loss of ethane)
* C.CCC(=O)C(C)(F)PO, Ea = 377 ± 3 kJ/mol  (loss of methane)
* CC(F)PO.CCC(C)=O, Ea = 391 ± 3 kJ/mol
* C[C@@H](F)[C@@](C)(O)CCPO, Ea = 407 ± 3 kJ/mol
* CC(C)(CO)C(C)(F)PO, Ea = 461 ± 3 kJ/mol

Reactions of C=NC[C@]1(C#N)[C@@H](C)C[C@@H]1Cl
* C=NC.CC1=C(C#N)C(Cl)C1, Ea = 238 ± 3 kJ/mol
* C=CCC(Cl)C(=C=N)CN=C, Ea = 245 ± 3 kJ/mol
* C=NC[C@@]1(C#N)C=C[C@@H]1C.Cl, Ea = 272 ± 3 kJ/mol  (loss of hydrogen chloride)
* C#N.C=N/C=C1\[C@@H](C)C[C@@H]1Cl, Ea = 382 ± 9 kJ/mol  (loss of hydrogen cyanide)
* C/N=C\[C@]1(C#N)[C@@H](C)C[C@@H]1Cl, Ea = 403 ± 9 kJ/mol